Computed reactions, easiest found (gas phase, electronic energies; products apart; closed-shell steps only; from a machine-learned potential)

C[C@@H]1NC[C@@]1(F)Cl

| product | reaction energy (kcal/mol) | barrier (kcal/mol) |
|---|---|---|
| CC1=C(F)CN1.Cl | +24 ± 1 | 60 ± 1 |
| C=CC(F)(Cl)CN | -8 ± 1 | 70 ± 1 |
| C[C@@H]1N[C@@H](Cl)[C@H]1F | -2 ± 1 | 77 ± 1 |

* * *

CC1(C)CSC=C1S

| product | reaction energy (kcal/mol) | barrier (kcal/mol) |
|---|---|---|
| CC1(C)CS[C@@H]2S[C@@H]21 | -3 ± 1 | 46 ± 2 |
| CC1(C)CS[C]C1S | +43 ± 1 | 64 ± 1 |
| CC(C)CSC=C=S | +23 ± 1 | 73 ± 1 |
| CC/C(C)=C(/S)C=S | +13 ± 1 | 76 ± 1 |
| CC1(C)[C@@H]2SC[C@@]21S | +28 ± 1 | 88 ± 1 |

* * *

C=C=CC(=C)C1C[SiH2]1

| product | reaction energy (kcal/mol) | barrier (kcal/mol) |
|---|---|---|
| C=C1C=C(C2C[SiH2]2)C1 | -5 ± 1 | 37 ± 1 |
| C=C=C[C@@]1(C)[C@@H]2C[Si@@H]21 | -2 ± 1 | 40 ± 1 |
| C=CC(=C)/C=C1/C[SiH2]1 | -4 ± 1 | 42 ± 1 |
| C#C/C=C(\C)C1C[SiH2]1 | -1 ± 1 | 50 ± 1 |
| C=C=CC1(C)[C@@H]2[SiH2][C@H]21 | +11 ± 1 | 89 ± 1 |

* * *

CCC1([SiH3])C=CCS[SiH2]1

| product | reaction energy (kcal/mol) | barrier (kcal/mol) |
|---|---|---|
| C=C.[SiH3]C1=CCCS[SiH2]1 | +21 ± 1 | 57 ± 1 |
| CC.[SiH3]C1=CC=CS[SiH2]1 | +12 ± 1 | 73 ± 2 |
| CC/C([SiH3])=C/C=C\S[SiH3] | +22 ± 1 | 78 ± 1 |